Isomers, calculated energies in kcal/mol (gas phase, no zero-point energy; best shapes found)

isomer,energy
CNC(=C=O)C(=O)C=S,0.0
CN1C(=C=O)C(=O)C1S,11.5 ± 0.6
C[N+]1=C(C=O)C(=O)C1[S-],29.5 ± 0.7
C=NC(S)C(=O)C#CO,32.8 ± 0.6

isomer,energy
C=N/C=C(/C)C(C)=O,0.0
CC/N=C/C(C)=C=O,1.3 ± 0.6
CCN1C=C(C)C1=O,9.2 ± 0.6

isomer,energy
N=CCB/C(F)=C/Cl,0.0
FC1=[NH+]C2C[BH-]1C2Cl,2.5 ± 0.6
F[C@@]12BC[C@@H](N1)[C@@H]2Cl,6.0 ± 0.6
BC[C@H]1N=C(F)[C@H]1Cl,13.2 ± 0.6

isomer,energy
C[C@@H]1C[C@@H](O)NCN1C,0.0
C=N[C@H](C)C[C@@H](O)NC,11.2 ± 0.6
CC(C)N(C)N(C)C=O,14.7 ± 0.6
C=N[C@H](O)C[C@@H](C)NC,15.9 ± 0.6
C[C@@H]1C[C@@H](O)N(C)N1C,19.6 ± 0.6
CNN(C)C(C)CC=O,30.2 ± 0.6

isomer,energy
CC(=N)C1=C(C)CC(C)C1,0.0
C=C1CC(C)C/C1=C(\C)N,3.8 ± 0.7
C[C@@H]1C[C@H](C)[C@@]2(CC2=N)C1,27.1 ± 0.7

isomer,energy
C=C(C=O)CC=O,0.0
CC1OCC1=C=O,26.7 ± 0.3
O=C[C@@]12CO[C@@H]1C2,33.7 ± 0.3
O=CC1(CO)C=C1,43.4 ± 0.3

isomer,energy
CN=C=O,0.0
C=NC=O,20.1 ± 0.3
COC#N,26.6 ± 0.3
O=C1CN1,36.1 ± 0.3
OC1=NC1,44.1 ± 0.3

isomer,energy
O=C1CC=CCN1,0.0
O=C1CCCC=N1,7.4 ± 0.5
C=CCCN=C=O,14.2 ± 0.5
C=CCC(=O)N=C,30.1 ± 0.5
O=C1C2CCN1C2,37.9 ± 0.5

isomer,energy
CC(=O)CC1C=C1C(=O)C=O,0.0
O=C1C[C@@]2(O)C[C@H]3CC3=C1O2,0.9 ± 0.5
CC(=O)CC1C=C1C(O)=C=O,9.3 ± 0.5
C/C(O)=C/C1C=C1C(=O)C=O,9.7 ± 0.5
C=C(O)CC1C=C1C(=O)C=O,12.0 ± 0.5
C[C@@]1(O)C[C@H]2C=C2C(=C=O)O1,21.5 ± 0.5

isomer,energy
C[C@@]1(O)SCC[C@H]1F,0.0
CC(=O)C(F)CCS,8.2 ± 0.6
C/C(O)=C(\F)CCS,19.1 ± 0.6
C=C(O)C(F)CCS,19.3 ± 0.6